Isomers by computed energy, kcal/mol (electronic energies, gas phase; best shapes found; from a machine-learned potential, ±0.5 kcal/mol)

C=C([SiH3])C/C=P/O  0.0
C=C([SiH3])/C=C/PO  0.7
OPC1C=C([SiH3])C1  9.8
CC(=[SiH2])/C=C/PO  16.1